Computed reactions and barriers (electronic energies, gas phase; reactants and products apart; closed-shell steps only)

C[C@@H:1]([OH:2])[C@@H:3](O)C#[C:4]NN → C[CH:1]=[O:2].NN[CH:4]=C=[CH:3]O (loss of acetaldehyde): broken C1-C3, O2-H5; formed C4-H5; barrier 189 ± 3 kJ/mol; ΔE 51 ± 3 kJ/mol

NN[C:4]#C[C@H:3](O)[C@H:2](O)[CH3:1] → NN[CH:4]=C=[CH:3]O.O[CH:2]=[CH2:1] (fragmentation): broken C1-H5, C2-C3; formed C4-H5; barrier 246 ± 3 kJ/mol; ΔE 89 ± 3 kJ/mol

C[C@@H](O)[C@H:1](C#C[NH:3]N)[OH:2] → CC(O)[CH:1]=C=C=[N:3]N.[OH2:2] (loss of water): broken C1-O2, N3-H4; formed O2-H4; barrier 247 ± 3 kJ/mol; ΔE 37 ± 3 kJ/mol

NN[C:3]#[C:2][C@H](O)[C@H](O)[CH3:1] → NN[C:3]1=[CH:2][C@H](O)[C@H](O)[CH2:1]1 (rearrangement): broken C1-H4; formed C1-C3, C2-H4; barrier 295 ± 3 kJ/mol; ΔE -156 ± 3 kJ/mol

C[C@H:1]([OH:2])[C@H:3](O)C#CNN → C[CH:1]=[O:2].NNC#C[CH2:3]O (loss of acetaldehyde): broken C1-C3, O2-H4; formed C3-H4; barrier 384 ± 3 kJ/mol; ΔE 76 ± 3 kJ/mol

C1OC(=[C:4]=[S:3])P1.CC(C)(S)[NH:2][CH3:1] → C1O/C(=[CH:4]\[SH:3])P1.CC(C)(S)[N:2]=[CH2:1] (exchange): broken C1-H5, N2-H6; formed H5-C4, H6-S3; barrier 64 ± 4 kJ/mol; ΔE -56 ± 4 kJ/mol

CC1C(=[C:1]=N)[S:2][N:3]1C#N → CC1C(=[S:2])[C:1](=N)[N:3]1C#N ([1,3] shift of a group): broken S2-N3; formed C1-N3; barrier 104 ± 9 kJ/mol; ΔE -123 ± 3 kJ/mol

N=C=C1S[N:3](C#[N:4])[CH:2]1[CH3:1] → N=C=C(S[N:3]=C=[NH:4])[CH:2]=[CH2:1] (rearrangement): broken C1-H5, C2-N3; formed N4-H5; barrier 156 ± 3 kJ/mol; ΔE -35 ± 3 kJ/mol

C[CH:1]1C(=C=[NH:2])S[N:3]1C#[N:4] → C/[CH:1]=C(/C#[N:2])S[N:3]=C=[NH:4] (rearrangement): broken C1-N3, N2-H5; formed N4-H5; barrier 161 ± 3 kJ/mol; ΔE -130 ± 3 kJ/mol

C[CH:1]1C(=C=[NH:2])SN1C#N → C[C:1]1=C(C#[N:2])SN1C#N.[H:3][H:4] (loss of hydrogen): broken C1-H3, N2-H4; formed H3-H4; barrier 278 ± 3 kJ/mol; ΔE 18 ± 3 kJ/mol

OC1(O)[NH+]=[C:1]1O[BH2-:2]C1(F)CS1 → OC1(O)N[C@@H:1]1O[BH:2][C@@]1(F)CS1 ([1,3] hydrogen shift): broken B2-H3; formed C1-H3; barrier 88 ± 3 kJ/mol; ΔE -147 ± 3 kJ/mol

FC1([BH2-]OC2=[NH+][C:1]2([OH:2])[OH:3])CS1 → FC1([BH2-]OC2=[NH+][C:1]2=[O:2])CS1.[OH2:3] (loss of water): broken C1-O3, O2-H4; formed O3-H4; barrier 187 ± 3 kJ/mol; ΔE 60 ± 3 kJ/mol

CO/[CH:4]=C(\C)[NH:3][NH:2][CH3:1] → CO[CH2:4]C(C)=[NH:3].[CH2:1]=[NH:2] (fragmentation): broken C1-H5, N2-N3; formed C4-H5; barrier 168 ± 3 kJ/mol; ΔE -40 ± 2 kJ/mol

CN[NH:1]/C(C)=[CH:2]/OC → CN/[N:1]=C(\C)[CH2:2]OC ([1,3] hydrogen shift): broken N1-H3; formed C2-H3; barrier 231 ± 2 kJ/mol; ΔE -47 ± 2 kJ/mol

CO/C=C(\C)[NH:3][NH:2][CH3:1] → CO/C=C(\C)[NH2:3].[CH2:1]=[NH:2] (fragmentation): broken C1-H4, N2-N3; formed N3-H4; barrier 305 ± 2 kJ/mol; ΔE -20 ± 2 kJ/mol

CCC/[C:1]([NH:2][SH:3])=[C:4](\C)CC → CCC[CH:1]1[NH+:2]([S-:3])[C:4]1(C)CC (rearrangement): broken S3-H5; formed C1-H5, N2-C4; barrier 251 ± 9 kJ/mol; ΔE 75 ± 3 kJ/mol

CC/[C:4](C)=C(\NS)[CH2:3][CH2:2][CH3:1] → CC[CH:4](C)C(NS)=[CH2:3].[CH2:1]=[CH2:2] (loss of ethylene): broken C1-H5, C2-C3; formed C4-H5; barrier 260 ± 3 kJ/mol; ΔE 109 ± 3 kJ/mol

N#C[C:4](CN)=[CH2:3].SNCC(=[CH2:1])[CH3:2] → N#C[C:4](CN)([CH2:1]C(CNS)=[CH2:2])[CH3:3] (addition): broken C2-H5; formed C1-C4, H5-C3; barrier 145 ± 4 kJ/mol; ΔE -91 ± 4 kJ/mol

C=N[C:1](C(C)(CCC)S[NH2:3])=[O:2] → C=N[C@:1]1([OH:2])[C@@](C)(CCC)S[NH:3]1 (rearrangement): broken N3-H4; formed C1-N3, O2-H4; barrier 224 ± 4 kJ/mol; ΔE 62 ± 3 kJ/mol

CCCC(C)(SN)[C:3](=O)[N:2]=[CH2:1] → CCCC(C)(SN)[CH:3]=O.[CH:1]#[N:2] (loss of hydrogen cyanide): broken C1-H4, N2-C3; formed C3-H4; barrier 342 ± 3 kJ/mol; ΔE 44 ± 3 kJ/mol

CC(C[CH2:3]C)(SN)C(=O)[N:2]=[CH2:1] → C[C@@]1(SN)C[C@H:3](C)[CH2:1][NH:2]C1=O (rearrangement): broken C3-H4; formed C1-C3, N2-H4; barrier 343 ± 3 kJ/mol; ΔE -129 ± 3 kJ/mol

C/C=[CH:1]/[C:2](C)(SSC)[F:3] → CC=[C:1]=[C:2](C)SSC.[FH:3] (loss of hydrogen fluoride): broken C1-H4, C2-F3; formed F3-H4; barrier 277 ± 3 kJ/mol; ΔE 107 ± 3 kJ/mol

CC(F)(/[CH:2]=[CH:1]/C)[S:3][S:4][CH3:5] → CC1(F)[CH:2]([CH:1](C)[CH3:5])[S:3]1=[S:4] (rearrangement): broken S4-C5; formed C1-C5, C2-S3; barrier 290 ± 3 kJ/mol; ΔE 49 ± 3 kJ/mol

C[C@@H:1]1[C@@H:2](O)[C@@H:3](O)[C@H:4]1NO → C/[CH:1]=[CH:4]/NO.O/[CH:2]=[CH:3]\O (retro-[2+2] cycloaddition): broken C1-C2, C3-C4; barrier 288 ± 9 kJ/mol; ΔE 100 ± 3 kJ/mol

C[C@H:1]1[C@H](NO)[C@H](O)[C@@H:2]1[OH:3] → C[CH2:1][C@H](NO)[C@H](O)[CH:2]=[O:3] (rearrangement): broken C1-C2, O3-H4; formed C1-H4; barrier 325 ± 3 kJ/mol; ΔE -35 ± 3 kJ/mol

C[C@@H]1C[C@H]1C[O:3][N:2]=[CH2:1] → C[C@@H]1C[C@H]1C[OH:3].[CH:1]#[N:2] (loss of hydrogen cyanide): broken C1-H4, N2-O3; formed O3-H4; barrier 251 ± 2 kJ/mol; ΔE -103 ± 2 kJ/mol

C[C@@H]1[C@@H:4]([CH2:3][O:2]N=[CH2:1])[CH2:5]1 → CC([CH:4]=[CH2:3])[CH2:5][CH2:1]N=[O:2] (rearrangement): broken O2-C3, C4-C5; formed C1-C5; barrier 281 ± 2 kJ/mol; ΔE -1 ± 2 kJ/mol

C[C@@H]1C[C@H:4]1[CH2:3][O:2]N=[CH2:1] → CC1C[C:4]1=[CH2:3].N([CH3:1])=[O:2] (fragmentation): broken O2-C3, C4-H5; formed C1-H5; barrier 292 ± 2 kJ/mol; ΔE 167 ± 2 kJ/mol

C=NO[CH2:1][C@@H:2]1[C@@H](C)[CH2:3]1 → C=NO/[CH:1]=[CH:2]/C(C)[CH3:3] (rearrangement): broken C1-H4, C2-C3; formed C3-H4; barrier 331 ± 9 kJ/mol; ΔE -31 ± 2 kJ/mol

C/[CH:1]=C/[C:2]1(C)CPCO[BH:3]1 → C[CH:1]1/C=[C:2](/C)CPCO[BH:3]1 ([1,3] shift of a group): broken C2-B3; formed C1-B3; barrier 135 ± 3 kJ/mol; ΔE -3 ± 3 kJ/mol

C/C=C/C1(C)B[O:1][CH2:2][PH:3]C1 → C/C=C/C1(C)B[O:1][PH:3](=[CH2:2])C1 ([1,2] shift of a group): broken O1-C2; formed O1-P3; barrier 297 ± 3 kJ/mol; ΔE 14 ± 3 kJ/mol

C/C=C/C1(C)B[O:1][CH2:2][PH:3]C1 → C/C=C/C(C)(B[OH:1])C[P:3]=[CH2:2] (rearrangement): broken O1-C2, P3-H4; formed O1-H4; barrier 308 ± 3 kJ/mol; ΔE 33 ± 3 kJ/mol